Calculated relative energies of isomers, kJ/mol (gas phase, electronic energies; best shapes found; machine-learned potential)

CC(=C\O)/C=C1\CC(C)(S)N1  0
C/C(C#CCC(C)(N)S)=C\O  30 ± 3
C[C@H]1C#CC[C@@](C)(N)S[C@@H]1O  54 ± 3
C/C(C#CCC(C)([NH3+])[S-])=C\O  107 ± 3

---

C=C1CC(C)=N/C1=C\C  0
C=C1CC(=C)/C(=C/C)N1  32 ± 3
C=C1/C(=C/C)N[C@H]2C[C@@H]12  84 ± 3
C=C=C1NC(=C)CC1C  101 ± 3

---

C/N=C(S)/N=N\C=O  0
CN1OCN=NC1=S  112 ± 3
C[N-]OC/N=N/C#[S+]  303 ± 9

---

C=C[C@](N)(CC)[C@@H]([SiH3])CC  0
CC[C@H]([SiH3])[C@]1(CC)N[C@H]1C  26 ± 3
C=[C-][C@]([NH3+])(CC)[C@@H]([SiH3])CC  294 ± 3